[1,4] hydrogen shift: 12 computed examples (electronic energies, gas phase; closed-shell steps only; machine-learned potential)

barrier, reaction energy in kcal/mol
C=N/C(C)=C(\N)Br → C=[NH+][C-](C)C(=N)Br: 24.9 ± 0.5, 12.5 ± 0.5
CC(C)=C=C=NO → CC(C)=CC#[N+][O-]: 52.4 ± 0.5, -21.3 ± 0.5
C/C=C(\C)P(O)COC → CC/C(C)=[P+](\[O-])COC: 49.4 ± 0.6, 8.6 ± 0.6
C=NCC1=CN=CC1 → C=[NH+]Cc1cc[n-]c1: 42.7 ± 0.6, 31.5 ± 0.6
N=C1OCN[C@H](N)[C@]1(O)NO → N[C@H]1NCOC(=[NH2+])[C@@]1([O-])NO: 21.9 ± 0.8, 15.2 ± 0.8
CC1=C(N=O)CCC1 → C=C1CCC/C1=[NH+]\[O-]: 41.7 ± 0.6, -1.1 ± 0.6
CCC(Cl)(C=S)OC=S → CCC(Cl)(C[S-])OC#[S+]: 46.5 ± 2.1, 45.2 ± 2.1
CCC(=C=CC(C)=N)N(C)O → CCC(/C=C/C(C)=N)=[N+](\C)[O-]: 19.5 ± 0.8, -20.7 ± 0.8
C=C=C(O)C(=C)NC → C=C=C([O-])/C(C)=[NH+]/C: 34.1 ± 0.6, 6.6 ± 0.6
CC#C/C(=N/O)NO → CC#C/C(NO)=[NH+]/[O-]: 42.4 ± 0.6, 6.1 ± 0.6
CC(=C=NS)C(C)N=O → C=C(C#[N+]S)C(C)N[O-]: 51.2 ± 2.1, 30.0 ± 2.1
C=C1CC(N)=C(CCl)NN1C → CC1=[N+](C)[N-]C(CCl)=C(N)C1: 66.7 ± 0.8, -1.7 ± 0.8